Calculated reaction energies (gas phase, no zero-point energy; products in contact; ±0.5 kcal/mol)

Start: O=C([O-])CC(=O)CCO
→ O=C(O)C/C([O-])=C/CO: reaction energy 16 kcal/mol
→ C=C([O-])OC(=O)CCO: reaction energy 22 kcal/mol
→ O.O=C1C=C([O-])OCC1: reaction energy 5 kcal/mol